Computed reactions and their energies (gas phase, no zero-point energy; relative to separate molecules; ±0.5 kcal/mol)

C[C@@]1(N)NC[C@H](S)O1
1. CC(N)(O)NCC=S; energy change 10.1 kcal/mol

C=C(CF)N=N.F[C@@H]1C(Cl)[C@H]1F
1. N/N=C(/CF)C[C@]1(F)[C@H](F)[C@H]1Cl; energy change -34.8 kcal/mol  (addition)

C=C(O)/C=C/O.C=C=C(C)CC
1. C=C[C@@](C)(CC)[C@@H](C=O)C(=C)O; energy change -36.1 kcal/mol  (addition)
2. C=CC(C)(CC)CC(O)=C=CO; energy change -12.9 kcal/mol  (addition)